Lowest calculated barriers found (gas phase, no zero-point energy; relative to separate molecules; products apart, ions in contact; closed-shell steps only)

reaction, barrier, reaction energy (kcal/mol)
CC1=C(CO)CC=NN1>>C#N.C=C(CO)C(C)=N  43.9 ± 0.6  6.6 ± 0.6
CC1=C(CO)CC=NN1>>CC1=C(CO)CC=[NH+][N-]1  62.1 ± 0.7  18.4 ± 0.6
CC(N)NCP.O=C(Br)SNO>>CC([NH3+])NCP.N=O.O=C=S.[Br-]  11.5 ± 0.8  -12.9 ± 2.2
CC(N)NCP.O=C(Br)SNO>>CC(N)N(CP)C(=O)Br.ONS  31.2 ± 0.9  -5.0 ± 0.8
CC(N)NCP.O=C(Br)SNO>>C[C@@H](N)N(CP)[C@](O)(Br)SNO  37.8 ± 0.8  -0.9 ± 0.8
CN=O.NC(O)CCS>>CN(O)SCCC(N)O  38.3 ± 0.6  -15.4 ± 0.6
CC1NCN(O)CC1=O>>C=C(O)C(C)NCN=O  44.2 ± 0.6  29.4 ± 0.6
CC1NCN(O)CC1=O>>CC1NCN=CC1=O.O  60.1 ± 0.6  -21.7 ± 0.6
CC1NCN(O)CC1=O>>C[C@@H]1NCN2C[C@@]1(O)O2  65.8 ± 0.6  15.5 ± 0.6
CC1NCN(O)CC1=O>>C[C@@H]1N2CN(O)C[C@@]12O  66.1 ± 0.6  22.2 ± 0.6
CC1NCN(O)CC1=O>>CC1=C(O)CN(O)CN1  74.8 ± 0.6  7.4 ± 0.6
CC1NCN(O)CC1=O>>CNC(C)C(=O)CN=O  100.2 ± 0.6  24.4 ± 0.6
CC1NCN(O)CC1=O>>CC(=O)C(C)NCN=O  112.8 ± 0.6  19.6 ± 0.6
CC(=O)CN=S>>C=[N+]([S-])C(C)=O  34.1 ± 2.1  -10.2 ± 2.0
CC(=O)CN=S>>C=NSC(C)=O  36.9 ± 2.0  -21.2 ± 2.0
CC(=O)CN=S>>C=C([O-])C[NH+]=S  41.5 ± 2.1  21.2 ± 2.0
CC(=O)CN=S>>C=C=O.C=NS  42.9 ± 2.0  12.6 ± 2.0
CC(=O)CN=S>>CC(=O)/C=N\S  48.3 ± 2.0  -14.9 ± 2.0
CC(=O)CN=S>>CC(=O)/C=N/S  48.9 ± 2.1  -19.6 ± 2.0
CC(=O)CN=S>>C/C(O)=C\N=S  55.0 ± 2.0  -2.9 ± 2.0
C=CC(C)N1OS1.CC1(F)CN1S>>C[C@H](SN1C[C@@]1(C)F)[C@H](C)N1OS1  39.3 ± 0.9  -25.9 ± 0.9
C=CC(C)N1OS1.CC1(F)CN1S>>C[C@@H](SN1C[C@@]1(C)F)[C@H](C)N1OS1  43.2 ± 0.9  -28.1 ± 0.9